Easiest reactions found, calculated (electronic energies, gas phase; relative to separate molecules; products apart, ions in contact; closed-shell steps only; machine-learned potential)

{
 "reactant": "CCC(C)(C)N(C)C(C)(O)F",
 "reactions_kcal_mol": [
  {
   "product": "CCC(C)(C)N(C)C(C)=O.F",
   "barrier": 14.7,
   "reaction_energy": -6.7,
   "error": 0.8,
   "type": "loss of hydrogen fluoride"
  },
  {
   "product": "C=C(C)CC.CNC(C)(O)F",
   "barrier": 68.2,
   "reaction_energy": 9.4,
   "error": 0.8
  }
 ]
}

* * *

{
 "reactant": "C#CC1=C(BO)C(=C)ON1C",
 "reactions_kcal_mol": [
  {
   "product": "C=C=c1/c(=[BH-]\\O)c(=C)o[n+]1=C",
   "barrier": 60.5,
   "reaction_energy": 35.7,
   "error": 0.8,
   "type": "[1,5] hydrogen shift"
  },
  {
   "product": "C#C[C-]1C(BO)C(=C)O[N+]1=C",
   "barrier": 81.1,
   "reaction_energy": 36.0,
   "error": 0.8,
   "type": "[1,4] hydrogen shift"
  }
 ]
}

* * *

{
 "reactant": "CC(Br)(CS)N1CO1",
 "reactions_kcal_mol": [
  {
   "product": "C=O.CC1(Br)CSN1",
   "barrier": 37.5,
   "reaction_energy": -10.6,
   "error": 0.6,
   "type": "loss of formaldehyde"
  },
  {
   "product": "CC(Br)(CS)NC=O",
   "barrier": 38.6,
   "reaction_energy": -65.0,
   "error": 2.1
  },
  {
   "product": "[CH2-][SH+]OC/N=C(/C)Br",
   "barrier": 53.6,
   "reaction_energy": 7.2,
   "error": 2.1
  },
  {
   "product": "C1NO1.C=C(Br)CS",
   "barrier": 78.5,
   "reaction_energy": 27.8,
   "error": 0.6
  }
 ]
}

* * *

{
 "reactant": "CNCC(C)N.O=CON=S",
 "reactions_kcal_mol": [
  {
   "product": "CNC[C@H](C)N[C@H](O)ON=S",
   "barrier": 31.1,
   "reaction_energy": -12.6,
   "error": 0.8,
   "type": "addition"
  }
 ]
}

* * *

{
 "reactant": "CCC(P)(P)C=O",
 "reactions_kcal_mol": [
  {
   "product": "C=C.OC=C(P)P",
   "barrier": 60.9,
   "reaction_energy": 30.2,
   "error": 0.5,
   "type": "loss of ethylene"
  },
  {
   "product": "C=O.CCC(=P)P",
   "barrier": 64.2,
   "reaction_energy": 28.7,
   "error": 0.5,
   "type": "loss of formaldehyde"
  },
  {
   "product": "C=O.CC=C(P)P",
   "barrier": 72.6,
   "reaction_energy": 28.9,
   "error": 0.5,
   "type": "loss of formaldehyde"
  },
  {
   "product": "CCC1(P)COP1",
   "barrier": 82.3,
   "reaction_energy": 0.7,
   "error": 0.6
  },
  {
   "product": "CCOC=C(P)P",
   "barrier": 84.9,
   "reaction_energy": 12.3,
   "error": 0.5,
   "type": "[1,3] shift of a group"
  },
  {
   "product": "CC.O=CC(=P)P",
   "barrier": 86.9,
   "reaction_energy": 18.3,
   "error": 0.5,
   "type": "loss of ethane"
  },
  {
   "product": "OC1CCC1(P)P",
   "barrier": 91.4,
   "reaction_energy": 12.0,
   "error": 0.5
  }
 ]
}

* * *

{
 "reactant": "CCC(=C=C=O)SNN",
 "reactions_kcal_mol": [
  {
   "product": "CCC(=S)C=C=O.N=N",
   "barrier": 23.4,
   "reaction_energy": -1.5,
   "error": 0.6
  },
  {
   "product": "CCC1=C=C(O)N(N)S1",
   "barrier": 62.3,
   "reaction_energy": 6.3,
   "error": 0.7
  },
  {
   "product": "C=C.NNSC#CC=O",
   "barrier": 64.2,
   "reaction_energy": 40.9,
   "error": 0.6,
   "type": "loss of ethylene"
  }
 ]
}

* * *

{
 "reactant": "N#C[N+]1=C=CN=C1[O-].OC(O)CS",
 "reactions_kcal_mol": [
  {
   "product": "N#CN1[C]C=NC1(O)SCC(O)O",
   "barrier": 30.9,
   "reaction_energy": -13.3,
   "error": 0.9,
   "type": "addition"
  },
  {
   "product": "N#C/N=C(\\CC(O)O)C(S)N=C=O",
   "barrier": 37.0,
   "reaction_energy": -69.4,
   "error": 0.9
  }
 ]
}

* * *

{
 "reactant": "OC1OC=C1F",
 "reactions_kcal_mol": [
  {
   "product": "O=C/C(F)=C/O",
   "barrier": 16.5,
   "reaction_energy": -30.2,
   "error": 0.5,
   "type": "ring opening"
  },
  {
   "product": "O=C/C(F)=C\\O",
   "barrier": 27.6,
   "reaction_energy": -32.6,
   "error": 0.4,
   "type": "ring opening"
  },
  {
   "product": "C#CF.O=CO",
   "barrier": 57.1,
   "reaction_energy": 9.1,
   "error": 0.5,
   "type": "retro-[2+2] cycloaddition"
  }
 ]
}

* * *

{
 "reactant": "C[O+](CF)C(C)(C)C",
 "reactions_kcal_mol": [
  {
   "product": "C=[O+]C(C)(C)C.CF",
   "barrier": 51.4,
   "reaction_energy": 4.7,
   "error": 0.6,
   "type": "loss of fluoromethane"
  },
  {
   "product": "CC(C)(C)[O+]1CC1.F",
   "barrier": 101.2,
   "reaction_energy": 6.8,
   "error": 0.6,
   "type": "loss of hydrogen fluoride"
  }
 ]
}

* * *

{
 "reactant": "C=CC(CCl)OC",
 "reactions_kcal_mol": [
  {
   "product": "C/C=C/CCl.C=O",
   "barrier": 47.8,
   "reaction_energy": 8.2,
   "error": 0.5,
   "type": "loss of formaldehyde"
  },
  {
   "product": "C=CC(=C)OC.Cl",
   "barrier": 61.9,
   "reaction_energy": 9.3,
   "error": 0.5,
   "type": "loss of hydrogen chloride"
  },
  {
   "product": "C=CCC(Cl)OC",
   "barrier": 66.0,
   "reaction_energy": -4.9,
   "error": 0.5
  },
  {
   "product": "C=C/C=C\\Cl.CO",
   "barrier": 70.0,
   "reaction_energy": 13.4,
   "error": 0.5,
   "type": "loss of methanol"
  },
  {
   "product": "C=C=CCCl.CO",
   "barrier": 78.1,
   "reaction_energy": 28.1,
   "error": 0.5,
   "type": "loss of methanol"
  }
 ]
}

* * *

{
 "reactant": "NC(N)SS.NC1NC[SiH2]1",
 "reactions_kcal_mol": [
  {
   "product": "NCNC[SiH2][NH2+][C-](N)SS",
   "barrier": 38.7,
   "reaction_energy": 0.6,
   "error": 0.8
  }
 ]
}

* * *

{
 "reactant": "CC=C=C1C[C@]12C(=O)[C@]2(C)O",
 "reactions_kcal_mol": [
  {
   "product": "CC=C=C1C/C1=C(/O)C(C)=O",
   "barrier": 7.3,
   "reaction_energy": -32.6,
   "error": 0.5
  },
  {
   "product": "CC=C=C1C/C1=C(\\C)O.[C-]#[O+]",
   "barrier": 30.8,
   "reaction_energy": -23.6,
   "error": 0.5,
   "type": "retro-[2+1] cycloaddition"
  }
 ]
}